Isomers by computed energy, kcal/mol (gas phase, no zero-point energy; best shapes found; from a machine-learned potential)

isomer,energy
CC(=O)C1=CCCCC1,0.0
CC(=O)C1=CC(C)CC1,3.4 ± 0.4
C=C(O)C1=CCCCC1,12.0 ± 0.4
C/C(O)=C1\CC[C@@H]2C[C@H]12,23.6 ± 0.4
O=C1CC12CCCCC2,28.1 ± 0.4

isomer,energy
CC(=S)C(C#N)CCO,0.0
C[C@@]1(S)[C@@H]2C(=N)OC[C@@H]21,4.2 ± 0.6
C[C@@]1(S)[C@H](C#N)[C@@H]1CO,8.6 ± 0.6
CC(=S)C(C=C=N)CO,23.6 ± 0.6
CC(S)(C=C=N)/C=C/O,26.8 ± 0.6
C=C(S)C(C=C=N)CO,29.1 ± 0.6

isomer,energy
CC(=O)C/C=C/C=C\CBr,0.0
CC(=O)/C=C/C/C=C/CBr,1.3 ± 0.7
C=C(/C=C\CBr)CC(C)=O,2.9 ± 0.7
CC(=O)C[C@@H]1C[C@H]1/C=C\Br,9.3 ± 0.7
CC(=O)CCCC=C=CBr,16.4 ± 0.7
C=C(O)C[C@@H]1C[C@H]1/C=C\Br,20.3 ± 0.7

isomer,energy
CCN1C=C(C)CC1(Cl)OC,0.0
CCN1C(Cl)=C(C)CC1OC,7.0 ± 0.8
CC[N+]1=C(OC)CC(C)[C-]1Cl,36.0 ± 0.8

isomer,energy
C[C@@H]1[C@@H](C)CP[C@@H]1C,0.0
C[C@H]1PC(C)(C)[C@H]1C,14.5 ± 0.6
C[C@H]1[C@H](P)CC1(C)C,21.4 ± 0.6
C=C(C)[C@@H](C)[C@@H](C)P,21.5 ± 0.6

isomer,energy
C=C1S[C@@H](C)N[C@H]1N,0.0
C/C(=C/N)SCC=N,7.5 ± 0.6
C/C(=C\N)SCC=N,9.1 ± 0.6
C/C=N/C(N)C(C)=S,10.6 ± 0.6
C=CNC(N)C(C)=S,14.2 ± 0.6
C=CNC(N)C(=C)S,18.2 ± 0.6

isomer,energy
C=C(C=O)SCOPS,0.0
C1OPC2(COSC2)S1,7.5 ± 0.6
POCSC1=COSC1,28.6 ± 0.6

isomer,energy
CS(=O)C([O-])CC#N,0.0
CS(=O)C(O)[CH-]C#N,9.6 ± 0.6
CS(=O)C(C#N)C[O-],13.7 ± 0.6

isomer,energy
O=CC[C@@H]1C[C@H]1/C=C/CF,0.0
FC/C=C/C/C=C/C1CO1,16.6 ± 0.7
FC/C=C/[C@@H]1C[C@H]1[C@@H]1CO1,21.3 ± 0.7
OC/C=C1\CC1/C=C/CF,21.9 ± 0.7

isomer,energy
CCCC(=O)CC#N,0.0
CCCCC(=O)C#N,7.0 ± 0.6
CC/C=C/C(O)C#N,17.3 ± 0.6
CCC[C@@H]1O[C@@H]1C#N,27.5 ± 0.6
CC/C=C\OC=C=N,55.7 ± 0.6